Computed activation energies (electronic energies, gas phase)

reactant: C[C:1](/C=C/F)([OH:2])[Cl:3]
product: C[C:1](/C=C/F)=[O:2].[ClH:3]
bonds: broken C1–Cl3, O2–H4; formed Cl3–H4
barrier: 29.3 ± 0.5 kcal/mol

reactant: CC(Cl)([OH:1])/[CH:2]=[CH:3]/F
product: C[C@]1(Cl)[O:1][C@H:2]1[CH2:3]F
bonds: broken O1–H4; formed O1–C2, C3–H4
barrier: 74.3 ± 0.5 kcal/mol

reactant: F/C=C/[C:2](Cl)([CH3:1])[OH:3]
product: F/C=C/[C:2](Cl)=[CH2:1].[OH2:3]
bonds: broken C1–H4, C2–O3; formed O3–H4
barrier: 75.5 ± 0.5 kcal/mol

reactant: C[C:1](Cl)([OH:2])/[CH:3]=C/F
product: C[C:1](Cl)=[C:3]=CF.[OH2:2]
bonds: broken C1–O2, C3–H4; formed O2–H4
barrier: 78.8 ± 0.5 kcal/mol

reactant: [O-][C:1](C1=CCC1)([OH:2])[O:3]O
product: O=[C:1](C1=CCC1)[O-:2].O[OH:3]
bonds: broken C1–O3, O2–H4; formed H4–O3
barrier: 10.5 ± 0.4 kcal/mol

reactant: [O-]C(O)(OO)C1=C[CH2:2][CH2:1]1
product: [O-]C(O)(OO)C(C=[CH2:2])=[CH2:1]
bonds: broken C1–C2
barrier: 36.2 ± 0.4 kcal/mol

reactant: [O-][C:2](O)([C:1]1=CCC1)[O:3][OH:4]
product: C1=[C:1]([OH:3])CC1.O=[C:2](O)[O-:4]
bonds: broken C1–C2, C2–O3, O3–O4, O4–H5; formed C1–O3, C2–O4, O3–H5
barrier: 37.2 ± 0.5 kcal/mol

reactant: [O-][C:2](O)([C:1]1=CCC1)[O:3][OH:4]
product: [O-][C:2](O)([O:3][C:1]1=CCC1)[OH:4]
bonds: broken C1–C2, O3–O4; formed C1–O3, C2–O4
barrier: 37.2 ± 0.5 kcal/mol

reactant: [O-][C:3](O)([C:1]1=CC[CH2:2]1)[O:4][OH:5]
product: O=[C:3](O)/[C:1](=C/C[CH2:2][OH:5])[O-:4]
bonds: broken C1–C2, C3–O4, O4–O5; formed C1–O4, C2–O5
barrier: 64.1 ± 2.1 kcal/mol

reactant: O=[C:2]=C(F)C(Cl)O[NH2:1]
product: [O-][C:2]1=C(F)C(Cl)O[NH2+:1]1
bonds: formed N1–C2
barrier: 1.0 ± 0.6 kcal/mol

reactant: NO[CH:1](C(F)=[C:3]=O)[Cl:2]
product: NO/[CH:1]=C(/F)[C:3](=O)[Cl:2]
bonds: broken C1–Cl2; formed Cl2–C3
barrier: 25.4 ± 0.6 kcal/mol

reactant: N[O:1][CH:2](Cl)C(F)=[C:3]=O
product: N[O:1][C:3](=O)/C(F)=[CH:2]/Cl
bonds: broken O1–C2; formed O1–C3
barrier: 32.6 ± 0.6 kcal/mol

reactant: O=[C:3]=[C:2](F)C(Cl)O[NH2:1]
product: O=[C:3]1[NH:1]O[C@H](Cl)[C@@H:2]1F
bonds: broken N1–H4; formed N1–C3, C2–H4
barrier: 44.2 ± 0.6 kcal/mol

reactant: NO[CH:1](Cl)C(F)=[C:2]=O
product: NO/[C:1](Cl)=C(/F)[CH:2]=O
bonds: broken C1–H3; formed C2–H3
barrier: 56.5 ± 0.6 kcal/mol